Isomers by computed energy, kcal/mol (electronic energies, gas phase; best shapes found; ±0.6 kcal/mol)

C=C(CCC=O)Oc1ccccc1 < C=COCC(=C)Oc1ccccc1 < C=C([CH-]/[O+]=C\C)Oc1ccccc1
0.0, 18.9, 57.8

C/C(CO)=N/OCCl < C=C(CO)NOCCl < CC1(NOCCl)CO1
0.0, 14.1, 21.6

CN1CC(F)COC1=O < C/N=C/C(=O)C(F)CO < C=N/C(O)=C/C(F)CO < C/N=C(/C=O)C(F)CO < CN1[C@@H]2[C@@H](F)CO[C@@]21O < CN1C(=O)[C@H]1[C@@H](F)CO
0.0, 29.9, 33.1, 33.3, 45.5, 46.2

O=C1CCCC1C(=S)Cl < Cl[C@H]1OC2=CCC[C@@H]2S1 < S=C(Cl)OC1=CCCC1
0.0, 9.8, 15.7

CCOP1CC(C)C(=O)O1 < CCOP1CC(C)=C(O)O1 < CCOP(O)CC(C)=C=O < CCO/P=C/C(C)C(=O)O
0.0, 21.5, 30.7, 33.9

C=Cc1occc1CBr < C/C=c1\occ\c1=C/Br < C[C@H]1C2=C(C=CO2)[C@@H]1Br < C/C=C1\C(=C/C=O)C1Br
0.0, 11.6, 29.8, 45.5